Computed reactant, transition state and product (gas phase, no zero-point energy; ±2 kJ/mol)

S[C@H]1BCC[C@H]1Cl → S/C=C/CCBCl

Reactant (Å):
S -1.9 -1.3 -1.6
C -0.6 -0.8 -0.5
B 0.8 -0.3 -1.0
C 1.3 0.6 0.1
C 0.4 0.4 1.3
C -1.0 0.1 0.7
Cl -1.7 1.6 0.1
H -2.0 -0.2 -2.3
H -0.3 -1.8 -0.0
H 1.3 -0.5 -2.0
H 1.3 1.7 -0.2
H 2.4 0.5 0.4
H 0.7 -0.4 1.9
H 0.3 1.3 2.0
H -1.7 -0.3 1.4

Transition state (Å), 93 kJ/mol above it:
S -1.9 -1.7 -1.3
C -0.6 -1.0 -0.4
B 0.3 0.4 -1.0
C 1.3 0.6 0.3
C 0.3 0.4 1.4
C -0.9 -0.1 0.7
Cl -1.2 1.7 -0.6
H -1.7 -0.9 -2.4
H 0.2 -1.7 -0.2
H 0.5 0.4 -2.1
H 1.7 1.6 0.3
H 2.1 -0.1 0.3
H 0.7 -0.4 2.1
H 0.1 1.3 2.0
H -1.9 -0.0 1.1

Product (Å), at -46 kJ/mol:
S -2.1 -2.5 -0.7
C -0.9 -1.2 -0.3
B 0.8 1.4 -1.1
C 1.2 0.7 0.3
C 0.1 0.4 1.3
C -0.9 -0.6 0.9
Cl -0.6 2.5 -1.1
H -2.1 -2.3 -2.0
H -0.1 -1.1 -1.0
H 1.4 1.3 -2.1
H 2.0 1.4 0.7
H 1.8 -0.2 0.0
H 0.6 0.1 2.2
H -0.4 1.4 1.5
H -1.7 -0.7 1.6

Changing bonds at start, saddle and product (Å; atoms numbered as listed): C2–B3 1.57, 1.70, 3.24; C6–Cl7 1.80, 2.34, 3.65; B3–Cl7 3.29, 2.01, 1.75


CC[C@@]1(S)C=C[C@@H](S)C1 → CCC1=CC=C(S)C1.S (loss of hydrogen sulfide)

Reactant (Å):
C -1.1 1.7 1.7
C -0.4 0.4 1.7
C 0.4 0.1 0.4
S 1.8 1.4 0.2
C 1.0 -1.3 0.3
C 0.8 -1.8 -0.9
C 0.2 -0.8 -1.8
S -1.1 -1.7 -2.9
C -0.4 0.2 -0.9
H -0.4 2.5 1.7
H -1.8 1.8 0.9
H -1.7 1.8 2.7
H -1.1 -0.5 1.8
H 0.3 0.3 2.5
H 2.6 0.8 1.2
H 1.5 -1.7 1.1
H 1.2 -2.8 -1.2
H 0.9 -0.4 -2.5
H -1.2 -0.7 -3.8
H -1.5 -0.1 -0.6
H -0.5 1.2 -1.3

Transition state (Å), 183 kJ/mol above it:
C -1.0 1.8 1.6
C -0.3 0.5 1.8
C -0.1 -0.3 0.6
S 1.8 1.3 -0.7
C 0.6 -1.5 0.5
C 0.6 -1.9 -0.8
C 0.0 -0.9 -1.6
S -0.5 -1.3 -3.3
C -0.9 -0.1 -0.7
H -0.4 2.5 1.0
H -2.0 1.7 1.2
H -1.1 2.4 2.6
H -0.9 -0.1 2.5
H 0.7 0.7 2.3
H 2.7 0.5 -0.1
H 1.1 -2.0 1.3
H 1.1 -2.8 -1.2
H 1.0 -0.1 -1.5
H -0.1 -0.1 -3.8
H -1.8 -0.7 -0.6
H -1.1 0.9 -1.0

Product (Å), at +41 kJ/mol:
C -0.2 1.6 2.0
C -0.5 0.1 2.0
C -0.2 -0.6 0.7
S 1.6 1.9 -2.0
C 0.7 -1.5 0.5
C 0.7 -1.8 -1.0
C -0.3 -1.2 -1.6
S -0.8 -1.4 -3.2
C -1.0 -0.4 -0.5
H 0.9 1.8 1.8
H -0.7 2.1 1.2
H -0.5 2.1 2.9
H -1.6 -0.0 2.3
H 0.0 -0.4 2.8
H 1.6 2.0 -0.6
H 1.5 -1.8 1.2
H 1.4 -2.5 -1.4
H 1.5 0.6 -1.9
H -1.2 -0.1 -3.4
H -2.1 -0.7 -0.4
H -1.1 0.7 -0.8

Bond lengths, start to saddle to product (Å; atoms in order): C3–S4 1.84, 2.74, 4.10; C7–H18 1.09, 1.28, 2.55; S4–H18 3.37, 1.78, 1.34